[R]CO with N,N-dimethylvinylamine (addition): computed barriers for 8 substituents R (electronic energies, gas phase; relative to separate molecules; lowest routes found; ±0.7 kcal/mol)

R = formyl: C=CN(C)C.O=CCO → CC(OCC=O)N(C)C

| R | barrier (kcal/mol) | reaction energy (kcal/mol) |
|---|---|---|
| methoxymethyl | 35.3 | -14.9 |
| hydroxy | 32.5 | -14.5 |
| H | 36.5 | -17.4 |
| formyl | 29.6 | -13.5 |
| cyano | 25.0 | -19.2 |
| 2-thienyl | 33.6 | -18.4 |
| acetoxy | 31.0 | -13.1 |
| cyclopropyl | 36.8 | -16.8 |